Calculated relative energies of isomers, kcal/mol (electronic energies, gas phase; best shapes found)

C=NOC(=O)C=O < O=C1ON2COC12 < O=C=COCN=O < OC1=C2OCN2O1
0.0, 22.9 ± 0.5, 44.3 ± 0.5, 83.6 ± 0.5

---

CC(C=O)SN < C[C@@H]1SN[C@@H]1O < C[C@@H](O)[C@H]1NS1
0.0, 11.1 ± 0.4, 14.6 ± 0.4

---

C#CC(=C)/C=C(\C)C(C)C < C#CC(=C)/C=C(/C)C(C)C < C#CC(C)=C=C(C)C(C)C < C#CC(C)C1=C(C)C1(C)C
0.0, 0.1 ± 0.4, 9.6 ± 0.4, 28.0 ± 0.4

---

FC(F)(F)C1=NOCC1 < C/C=C(\N=O)C(F)(F)F < C=CC(N=O)C(F)(F)F < FC(F)(F)N1[C]CCO1 < FC(F)(F)[C@@]12C[C@@H]1ON2 < FC(F)(F)C1=CC[OH+][N-]1
0.0, 22.9 ± 0.6, 26.7 ± 0.6, 40.8 ± 0.6, 45.1 ± 0.6, 58.1 ± 0.6

---

CC1CNN(C)C1=S < C=N/C(=C\CN)SC < CSC1=CCNN1C < CSC1=[N+](C)[N-]CC1 < C=NN(C)C(=C)SC
0.0, 13.5 ± 0.6, 23.2 ± 0.6, 30.2 ± 0.6, 34.8 ± 0.6

---

N=NCSN1CC1C=O < N=NCS1=NCC=CO1 < N=NCSN1CC=CO1 < N=NC/[S+]=N/C/C=C\[O-]
0.0, 12.2 ± 0.6, 20.0 ± 0.6, 35.5 ± 2.1